[1,4] hydrogen shift: 6 computed examples (electronic energies, gas phase; closed-shell steps only; ±3 kJ/mol)

(barrier; kJ/mol)
CC(Cl)(C=N)C1=CCCN1S → CC(Cl)(C=N)C1=[N+]([S-])CCC1: 205
O=C=C=[N+]=C=C[S-] → O=C=CN=C=C=S: 198
C=C1N(O)COC(=O)C1(C)F → CC1=[N+]([O-])COC(=O)C1(C)F: 144
COC1(O)CN=C(N)C1 → COC1([O-])CNC(=[NH2+])C1: 226
NC1CCC=CN1S → NC1CCCC=[N+]1[S-]: 244
Cc1[pH]oc(=O)c1S → Cc1[pH]oc(=[OH+])c1[S-]: 82